Calculated reactions, lowest barriers found (gas phase, no zero-point energy; products apart; closed-shell steps only)

CC[C@@](C)(O)[C@]1(C)N=C1C

| product | barrier (eV) | reaction energy (eV) |
|---|---|---|
| CC1=C(C)N1.CCC(C)=O | 2.34 ± 0.03 | 1.93 ± 0.03 |
| CC[C@@]1(C)O[C@@]2(C)N[C@@]12C | 2.36 ± 0.03 | 0.24 ± 0.03 |
| C/C=C(\C)C1(C)N=C1C.O | 3.00 ± 0.03 | 0.68 ± 0.03 |
| CC.CC(=O)C1(C)N=C1C | 3.77 ± 0.03 | 0.39 ± 0.03 |

C=CC(OC)OO

| product | barrier (eV) | reaction energy (eV) |
|---|---|---|
| C/C=C/OO.C=O | 2.11 ± 0.01 | 0.60 ± 0.01 |
| CO[C@@H]1OO[C@H]1C | 2.69 ± 0.01 | 0.04 ± 0.01 |
| CO[C@@H]1OO[C@@H]1C | 2.80 ± 0.01 | 0.03 ± 0.01 |
| COC1CCOO1 | 3.12 ± 0.02 | -0.61 ± 0.01 |

C[C@@H]1CO[C@H](NN)S1

| product | barrier (eV) | reaction energy (eV) |
|---|---|---|
| CC(S)CO/C=N/N | 1.78 ± 0.03 | 0.33 ± 0.02 |
| CC(CO)S/C=N/N | 2.53 ± 0.02 | 0.20 ± 0.02 |
| CC(CO)S/C=N\N | 2.77 ± 0.03 | 0.11 ± 0.02 |
| C=CCOC(S)NN | 3.35 ± 0.03 | 1.05 ± 0.02 |
| N=N.[CH]SC(C)CO | 4.62 ± 0.02 | 3.54 ± 0.03 |

C=C(C)[C@@](C)(OC)[C@@H](C)O

| product | barrier (eV) | reaction energy (eV) |
|---|---|---|
| CC=O.COC(C)=C(C)C | 1.95 ± 0.02 | 0.65 ± 0.02 |
| C=O.CC(C)=C(C)C(C)O | 2.23 ± 0.02 | 0.58 ± 0.02 |
| C=C(C)C(=C)C(C)O.CO | 3.06 ± 0.02 | 0.87 ± 0.02 |
| C=CC(C)(OC)C(=C)C.O | 3.21 ± 0.02 | 0.75 ± 0.02 |
| C.C=C(C)C(C)(C=O)OC | 4.05 ± 0.02 | 0.60 ± 0.02 |
| C=C(C)C(C)OC.CC=O | 4.06 ± 0.02 | 0.67 ± 0.02 |
| C=C(C)C(O)C(C)(C)OC | 5.47 ± 0.02 | 0.11 ± 0.02 |

C/C(=N\CO)OC=O

| product | barrier (eV) | reaction energy (eV) |
|---|---|---|
| CC(=O)N(C=O)CO | 0.94 ± 0.02 | -0.92 ± 0.02 |

C=C(CC)SCCCO

| product | barrier (eV) | reaction energy (eV) |
|---|---|---|
| C=CCO.CCC(C)=S | 2.02 ± 0.03 | 0.86 ± 0.03 |
| CCC1COCCCS1 | 2.80 ± 0.03 | -0.31 ± 0.03 |
| C[C@@H]1C[C@@H]1SCCCO | 3.57 ± 0.09 | 0.39 ± 0.03 |
| C=C=CC.OCCCS | 3.86 ± 0.03 | 1.56 ± 0.03 |
| C=C(CC)SCC.C=O | 4.05 ± 0.03 | 0.82 ± 0.03 |